Lowest calculated barriers found (electronic energies, gas phase; reactants and products apart; closed-shell steps only)

From C=C1OCCC(C=N)C1=S
→ N=CC1CCOC2=C1SC2: activation energy 32.6 ± 2.1 kcal/mol   reaction energy +2.6 ± 0.7 kcal/mol  (ring closure (ring of 4))
→ S=C=C1CN/C=C\CCO1: activation energy 58.1 ± 0.7 kcal/mol   reaction energy +25.3 ± 0.7 kcal/mol  ([3,3] sigmatropic shift)
→ C=CC(C=N)C(=S)C(C)=O: activation energy 62.4 ± 0.7 kcal/mol   reaction energy +1.0 ± 0.7 kcal/mol
→ C1C[C@@H]2C3=C(C[C@H]2NS3)O1: activation energy 71.0 ± 0.7 kcal/mol   reaction energy +62.3 ± 0.7 kcal/mol

---

From CC1N=C1Br.CP(C)CS
→ Br.CC1N=C1SCP(C)C: activation energy 24.2 ± 0.7 kcal/mol   reaction energy -11.3 ± 0.7 kcal/mol
→ C[C@@H]1N[C@@]1(Br)SCP(C)C: activation energy 35.1 ± 0.7 kcal/mol   reaction energy -30.4 ± 0.7 kcal/mol  (addition)

---

From CONC(=O)C#CS
→ CO/N=C(/O)C#CS: activation energy 43.6 ± 0.6 kcal/mol   reaction energy +3.8 ± 0.6 kcal/mol  ([1,3] hydrogen shift)
→ CONC(=O)C=C=S: activation energy 45.7 ± 0.6 kcal/mol   reaction energy -17.4 ± 0.6 kcal/mol
→ C=O.N=C(O)C#CS: activation energy 49.4 ± 0.6 kcal/mol   reaction energy -17.4 ± 0.6 kcal/mol  (loss of formaldehyde)
→ C#CS.CON=C=O: activation energy 57.7 ± 0.6 kcal/mol   reaction energy +26.7 ± 0.6 kcal/mol

---

From CO[C@@H](O[C@@H](C)ON)C(C)=O
→ CC(=O)ON.CO/C=C(\C)O: activation energy 60.3 ± 0.8 kcal/mol   reaction energy +8.1 ± 0.8 kcal/mol
→ C/C(O)=C\OC(C)ON.C=O: activation energy 60.3 ± 0.8 kcal/mol   reaction energy +28.7 ± 0.8 kcal/mol  (loss of formaldehyde)
→ C=CON.COC(O)C(C)=O: activation energy 62.6 ± 0.8 kcal/mol   reaction energy +21.5 ± 0.8 kcal/mol

---

From C=C1CC/C1=C(\Cl)CC
→ C/C=C(/Cl)C1=C(C)CC1: activation energy 40.7 ± 0.6 kcal/mol   reaction energy -0.4 ± 0.6 kcal/mol  ([1,5] hydrogen shift)
→ CC1=C(C2(Cl)CC2)CC1: activation energy 61.8 ± 2.1 kcal/mol   reaction energy +10.2 ± 0.6 kcal/mol
→ CCC1(Cl)CC2=C1CC2: activation energy 66.5 ± 0.6 kcal/mol   reaction energy +39.9 ± 0.6 kcal/mol  (ring closure (ring of 4))
→ C=C(Cl)C1=C(CC)CC1: activation energy 73.9 ± 0.6 kcal/mol   reaction energy +0.1 ± 0.6 kcal/mol  ([1,5] shift of a group)
→ C=C1CC[C@@]12CC[C@H]2Cl: activation energy 80.9 ± 2.1 kcal/mol   reaction energy +6.4 ± 0.6 kcal/mol

---

From CCC(=O)CS.O=C(O)CBr
→ CCC(O)(CS)OC(=O)CBr: activation energy 9.7 ± 0.8 kcal/mol   reaction energy -9.9 ± 0.8 kcal/mol  (addition)
→ CCC(=O)CSC(O)(O)CBr: activation energy 40.7 ± 0.8 kcal/mol   reaction energy -2.8 ± 0.8 kcal/mol  (addition)
→ C/C=C(\CS)OBr.CC(=O)O: activation energy 75.5 ± 2.2 kcal/mol   reaction energy +41.4 ± 0.8 kcal/mol

---

From CC#CO[C@@]1(C=N)[C@@H]2CN21
→ CC(=C=O)N/C=C1/C2CN12: activation energy 33.0 ± 0.7 kcal/mol   reaction energy -16.4 ± 0.7 kcal/mol  ([3,3] sigmatropic shift)
→ C=C/N=C(/C=N)OC#CC: activation energy 36.3 ± 0.7 kcal/mol   reaction energy -35.0 ± 0.7 kcal/mol

---

From S=NC1=NCCNC1
→ C1CN2S3=NC23CN1: activation energy 17.3 ± 2.1 kcal/mol   reaction energy -8.9 ± 2.1 kcal/mol
→ C=NCCN=C=NS: activation energy 32.9 ± 2.1 kcal/mol   reaction energy -1.2 ± 2.1 kcal/mol
→ [S-]NC1=NCC[NH+]=C1: activation energy 52.0 ± 2.1 kcal/mol   reaction energy +0.3 ± 2.1 kcal/mol  ([1,3] hydrogen shift)
→ S/N=C1\CNCC=N1: activation energy 53.2 ± 2.1 kcal/mol   reaction energy -17.7 ± 2.1 kcal/mol  ([1,5] hydrogen shift)

---

From C=C(O)C(N)=C=C=C(C)C
→ C=C([O-])C(=[NH2+])C=C=C(C)C: activation energy 32.5 ± 0.7 kcal/mol   reaction energy +3.4 ± 0.7 kcal/mol  ([1,4] hydrogen shift)
→ C=C=O.CC(C)=CC#CN: activation energy 48.8 ± 0.7 kcal/mol   reaction energy +16.7 ± 0.7 kcal/mol  (loss of ketene)

---

From OC12NN=C(NCON1)N2
→ [NH-]/C1=N/N/C(O)=[NH+]\OCN1: activation energy 39.7 ± 0.7 kcal/mol   reaction energy +16.3 ± 0.9 kcal/mol  (ring opening)
→ N/N=C1/NCONC(=O)N1: activation energy 45.1 ± 0.7 kcal/mol   reaction energy -32.8 ± 0.7 kcal/mol
→ NOCNc1n[nH]c(=O)[nH]1: activation energy 46.6 ± 0.7 kcal/mol   reaction energy -48.1 ± 0.7 kcal/mol
→ OC12NNC(=NCON1)N2: activation energy 60.5 ± 0.7 kcal/mol   reaction energy +12.8 ± 0.7 kcal/mol  ([1,3] hydrogen shift)
→ OC12[N-]NC(=[NH+]1)NCON2: activation energy 62.6 ± 0.7 kcal/mol   reaction energy +26.7 ± 0.7 kcal/mol  ([1,2] hydrogen shift)

---

From C1=CC2N=C2C1.NC#CCCO
→ N=C=C(CCO)[C@@H]1CCC2=N[C@H]21: activation energy 29.0 ± 0.9 kcal/mol   reaction energy -35.0 ± 0.8 kcal/mol  (addition)

---

From B[C@@H]1C(=C)C[C@@H]1O
→ C=C1BCC(O)C1: activation energy 33.6 ± 0.5 kcal/mol   reaction energy -28.1 ± 0.5 kcal/mol
→ B/C=C(\C)CC=O: activation energy 40.0 ± 0.5 kcal/mol   reaction energy -16.1 ± 0.5 kcal/mol
→ BC(C=O)C(=C)C: activation energy 50.7 ± 0.5 kcal/mol   reaction energy -10.4 ± 0.5 kcal/mol
→ BC1C=CC1=C.O: activation energy 69.6 ± 0.5 kcal/mol   reaction energy +19.0 ± 0.5 kcal/mol  (loss of water)
→ BCC(=C)CC=O: activation energy 73.8 ± 0.5 kcal/mol   reaction energy -11.3 ± 0.5 kcal/mol